Calculated barriers for different R in [R]c1ccc[nH]1 with hydrogen sulfide (addition) (gas phase, electronic energies; relative to separate molecules; lowest routes found; machine-learned potential)

R = trifluoromethoxy: FC(F)(F)Oc1ccc[nH]1.S → FC(F)(F)OC1(S)CC=CN1

barrier, reaction energy (kcal/mol)
2-furyl: 41.4 ± 0.8, 7.8 ± 0.8
4-chlorophenyl: 43.0 ± 0.9, 5.8 ± 0.9
H: 44.1 ± 0.4, 3.7 ± 0.4
acetyl: 45.8 ± 0.6, 11.5 ± 0.6
trifluoromethoxy: 46.0 ± 0.8, 0.6 ± 0.8
bromo: 48.1 ± 0.5, -1.3 ± 0.5
formyl: 51.6 ± 0.6, 11.6 ± 0.6
cyano: 53.7 ± 0.6, 10.6 ± 0.6